Loss of ethylene, calculated (electronic energies, gas phase; products apart; closed-shell steps only; ±0.5 kcal/mol)

barrier, reaction energy in kcal/mol
CCCC#CN | C=C.C=C=CN | 59 | 26
C=C1CCCC1(CC)OC | C=C.COC1=C(C)CCC1 | 60 | 24
CCC/C(C)=C\P | C=C.C=C(C)CP | 61 | 27
CCCC#CCN | C=C.C=C=CCN | 61 | 28
CCC/C(=N/N)C(N)S | C=C.C=C(NN)C(N)S | 63 | 37
CCOC(=C=C=NC)C=O | C=C.CN=C=C=C(O)C=O | 66 | 20
C=C(F)C(=C)OCC | C=C.C=C(O)C(=C)F | 70 | 19
CCO[C@H](C)[C@H](N)CO | C=C.C[C@@H](O)[C@H](N)CO | 72 | 19
CCN(C)C#CC(C)(C)C | C=C.CNC#CC(C)(C)C | 76 | 23
C=CC(N)(F)C=O | C=C.N=C(F)C=O | 105 | 22